Computed reactions, easiest found (gas phase, no zero-point energy; products apart, ions in contact)

reactant: N[C@]1(N=S)C[C@H](Cl)S1
product: NC(CC([S-])Cl)=[N+]=S
barrier: 13 ± 2 kcal/mol
reaction energy: 9 ± 2 kcal/mol

reactant: CC(C)(C)C/N=C(/N)[O-]
product: CC(C)(C)CNC(=N)[O-]
barrier: 39 ± 1 kcal/mol
reaction energy: 2 ± 1 kcal/mol

reactant: CC(C)(C)C/N=C(/N)[O-]
product: CC(C)(C)C/N=C(/[NH-])O
barrier: 41 ± 1 kcal/mol
reaction energy: 17 ± 1 kcal/mol

reactant: CNN1CC=N1
product: C=C/N=N/NC
barrier: 21 ± 1 kcal/mol
reaction energy: -23 ± 1 kcal/mol

reactant: CNN1CC=N1
product: C#N.C=NNC
barrier: 23 ± 2 kcal/mol
reaction energy: -21 ± 1 kcal/mol

reactant: CNN1CC=N1
product: C1CN=N1.C=N
barrier: 46 ± 1 kcal/mol
reaction energy: 1 ± 1 kcal/mol

reactant: CNN1CC=N1
product: C=C/N=N\NC
barrier: 47 ± 2 kcal/mol
reaction energy: -23 ± 1 kcal/mol

reactant: CC/C(=N\N)N(C)C(C)Cl
product: C=C/[N+](C)=C(/CC)NN.[Cl-]
barrier: 52 ± 1 kcal/mol
reaction energy: 14 ± 1 kcal/mol

reactant: CC/C(=N\N)N(C)C(C)Cl
product: C=CCl.CC/C(=N/C)NN
barrier: 65 ± 1 kcal/mol
reaction energy: 33 ± 1 kcal/mol

reactant: CC/C(=N\N)N(C)C(C)Cl
product: CC[C@H](N=N)N(C)[C@@H](C)Cl
barrier: 77 ± 1 kcal/mol
reaction energy: 10 ± 1 kcal/mol

reactant: CC/C(=N\N)N(C)C(C)Cl
product: CC[NH2+]/N=[C-]/N(C)C(C)Cl
barrier: 89 ± 1 kcal/mol
reaction energy: 47 ± 1 kcal/mol

reactant: CC/C(=N\N)N(C)C(C)Cl
product: C.C=C(N=N)N(C)C(C)Cl
barrier: 93 ± 1 kcal/mol
reaction energy: 28 ± 1 kcal/mol

reactant: O=C=C=C1SCC=C1O
product: OC1=C=C2SCC=C2O1
barrier: 52 ± 1 kcal/mol
reaction energy: 28 ± 1 kcal/mol

reactant: O=C=C=C1SCC=C1O
product: [O-]C#CC1=C(O)CC=[S+]1
barrier: 54 ± 1 kcal/mol
reaction energy: 41 ± 2 kcal/mol

reactant: O=C=C=C1SCC=C1O
product: O=C=CCSC#CC=O
barrier: 60 ± 1 kcal/mol
reaction energy: 32 ± 1 kcal/mol

reactant: O=C=C=C1SCC=C1O
product: [O-]C#Cc1[sH+]ccc1O
barrier: 74 ± 1 kcal/mol
reaction energy: 50 ± 1 kcal/mol

reactant: C=C(/C=C(/O)F)CC
product: CCC1=CC(O)(F)C1
barrier: 44 ± 1 kcal/mol
reaction energy: 4 ± 1 kcal/mol

reactant: C=C(/C=C(/O)F)CC
product: C=C(C=C=O)CC.F
barrier: 49 ± 1 kcal/mol
reaction energy: 6 ± 1 kcal/mol

reactant: C=C(/C=C(/O)F)CC
product: C=C(CC)CC(=O)F
barrier: 55 ± 1 kcal/mol
reaction energy: -21 ± 1 kcal/mol

reactant: C=C(/C=C(/O)F)CC
product: CC/C(C)=C/C(=O)F
barrier: 67 ± 1 kcal/mol
reaction energy: -25 ± 1 kcal/mol

reactant: C=C(/C=C(/O)F)CC
product: CC1(/C=C(/O)F)CC1
barrier: 78 ± 2 kcal/mol
reaction energy: 9 ± 1 kcal/mol

reactant: CC(CO)[SiH2]N
product: C=CC.N[SiH2]O
barrier: 37 ± 1 kcal/mol
reaction energy: -15 ± 1 kcal/mol

reactant: CC(CO)[SiH2]N
product: C=C(C)[SiH2]N.O
barrier: 67 ± 1 kcal/mol
reaction energy: 10 ± 1 kcal/mol

reactant: CC(CO)[SiH2]N
product: C=O.CC[SiH2]N
barrier: 87 ± 1 kcal/mol
reaction energy: 19 ± 1 kcal/mol

reactant: CC(CO)[SiH2]N
product: CCCO.N=[SiH2]
barrier: 89 ± 1 kcal/mol
reaction energy: 52 ± 1 kcal/mol

reactant: C/C(=C/C1=CN1)N=N
product: CC1=NNNC=C=C1
barrier: 17 ± 1 kcal/mol
reaction energy: -12 ± 1 kcal/mol

reactant: C/C(=C/C1=CN1)N=N
product: CC1=CC(=N)[CH-][N+]1=N
barrier: 21 ± 1 kcal/mol
reaction energy: -60 ± 1 kcal/mol

reactant: C/C(=C/C1=CN1)N=N
product: C[C-]1C=C2NC2[N+]1=N
barrier: 32 ± 1 kcal/mol
reaction energy: -2 ± 2 kcal/mol